Calculated relative energies of isomers, kcal/mol (electronic energies, gas phase; best shapes found; machine-learned potential, ±0.4 kcal/mol)

O=CCC1OC(=O)CC1=O  0.0
O=C/C=C\C(=O)CC(=O)O  10.5
O=C=C/C=C(\O)CC(=O)O  11.6
O=C/C=C\C(O)=C/C(=O)O  13.4
O=C1C[C@]2(O)OC=C[C@H]1O2  14.5
O=C1C=C(O)OC1/C=C\O  20.8
O=C=C[C@H]1O[C@H](O)CC1=O  25.6
O=C=C[C@H]1O[C@@H]1CC(=O)O  31.7

---

CC1OC(=O)OC1=N  0.0
NC(=O)C1CC(=O)O1  2.4
N=C1OC(=O)CC1O  5.8
N=C(O)C1CC(=O)O1  14.9
N=C(O)C1C=C(O)O1  47.8